Isomers, calculated energies in eV (gas phase, no zero-point energy; best shapes found; ±0.03 eV)

| isomer | energy |
|---|---|
| OB1/C=C\N=C\CC[SiH]1Cl | 0.00 |
| Cl[SiH]1CCC2N=CC3[OH+][B-]231 | 2.04 |
| Cl[SiH]1CCC2=NC=C[OH+][BH-]21 | 2.07 |
| O[C@@H]1B[Si@H](Cl)C/C=C/N=C\1 | 2.69 |